Easiest reactions found, calculated (gas phase, no zero-point energy; products apart; closed-shell steps only; machine-learned potential)

Reactant: C=C(O)/C(O)=C\SC
Product: CSC1CC(O)=C1O
Reaction energy: 9 ± 1 kcal/mol
Barrier: 47 ± 1 kcal/mol

Reactant: C=C(O)/C(O)=C\SC
Product: CC/C(O)=C(/O)C=S
Reaction energy: -16 ± 1 kcal/mol
Barrier: 58 ± 1 kcal/mol

Reactant: C=C(O)/C(O)=C\SC
Product: C=C(O)C(=C)O.C=S
Reaction energy: 26 ± 1 kcal/mol
Barrier: 73 ± 2 kcal/mol

Reactant: C[C@@H](Cl)[C@]1(N)CCCC1(C)C
Product: C=CC1(N)CCCC1(C)C.Cl
Reaction energy: 20 ± 1 kcal/mol
Barrier: 52 ± 1 kcal/mol

Reactant: C[C@@H](Cl)[C@]1(N)CCCC1(C)C
Product: CC(Cl)C1=CCCC1(C)C.N
Reaction energy: 13 ± 1 kcal/mol
Barrier: 73 ± 1 kcal/mol

Reactant: C[C@@H](Cl)[C@]1(N)CCCC1(C)C
Product: CC1(C)CCCC1=N.CCCl
Reaction energy: 15 ± 1 kcal/mol
Barrier: 84 ± 1 kcal/mol

Reactant: C[C@@H](Cl)[C@]1(N)CCCC1(C)C
Product: CC(C)CCCC(=N)C(C)Cl
Reaction energy: 10 ± 1 kcal/mol
Barrier: 97 ± 1 kcal/mol

Reactant: CO[C@@H]1O[C@@H](C)[C@H]([SiH3])CS1
Product: C/C=C\CSC(OC)O[SiH3]
Reaction energy: -8 ± 1 kcal/mol
Barrier: 50 ± 1 kcal/mol

Reactant: CO[C@@H]1O[C@@H](C)[C@H]([SiH3])CS1
Product: CO[C]SC[C@@H]([SiH3])[C@H](C)O
Reaction energy: 44 ± 1 kcal/mol
Barrier: 71 ± 1 kcal/mol

Reactant: CO[C@@H]1O[C@@H](C)[C@H]([SiH3])CS1
Product: CCC([SiH3])CSC(=O)OC
Reaction energy: -18 ± 1 kcal/mol
Barrier: 75 ± 1 kcal/mol

Reactant: CO[C@@H]1O[C@@H](C)[C@H]([SiH3])CS1
Product: C=C([SiH3])[C@H](C)O[C@H](S)OC
Reaction energy: 20 ± 1 kcal/mol
Barrier: 76 ± 1 kcal/mol

Reactant: CO[C@@H]1O[C@@H](C)[C@H]([SiH3])CS1
Product: C.C[C@@H]1OC(=O)SC[C@H]1[SiH3]
Reaction energy: -14 ± 1 kcal/mol
Barrier: 104 ± 1 kcal/mol

Reactant: C[C@@H]1C(C)(C)CC[C@@]1(C)O
Product: CC1=CCC(C)(C)C1C.O
Reaction energy: 10 ± 1 kcal/mol
Barrier: 69 ± 1 kcal/mol

Reactant: C[C@@H]1C(C)(C)CC[C@@]1(C)O
Product: CCC(C)(C)C(C)C(C)=O
Reaction energy: 4 ± 1 kcal/mol
Barrier: 81 ± 1 kcal/mol

Reactant: C[C@@H]1C(C)(C)CC[C@@]1(C)O
Product: CCC(C)(C)CCC(C)=O
Reaction energy: 3 ± 1 kcal/mol
Barrier: 81 ± 1 kcal/mol

Reactant: C[C@@H]1C(C)(C)CC[C@@]1(C)O
Product: C=C(C)CCC(C)(O)CC
Reaction energy: 14 ± 1 kcal/mol
Barrier: 88 ± 2 kcal/mol

Reactant: C[C@@H]1C(C)(C)CC[C@@]1(C)O
Product: CCC(C)(O)C(C)=C(C)C
Reaction energy: 20 ± 1 kcal/mol
Barrier: 93 ± 2 kcal/mol

Reactant: N#COC1(S)NCSN1S
Product: N=C=O.S=C1NCSN1S
Reaction energy: -24 ± 1 kcal/mol
Barrier: 6 ± 1 kcal/mol

Reactant: N#COC1(S)NCSN1S
Product: N#COC(=S)NCSNS
Reaction energy: -7 ± 1 kcal/mol
Barrier: 37 ± 1 kcal/mol

Reactant: CN(N)CC[SiH](C)C
Product: C=C.CN(N)[SiH](C)C
Reaction energy: 11 ± 1 kcal/mol
Barrier: 50 ± 1 kcal/mol

Reactant: CN(N)CC[SiH](C)C
Product: C=NCC[SiH](C)C.N
Reaction energy: -8 ± 1 kcal/mol
Barrier: 76 ± 1 kcal/mol

Reactant: CN(N)CC[SiH](C)C
Product: C/N=C/C[SiH](C)C.N
Reaction energy: -14 ± 1 kcal/mol
Barrier: 76 ± 1 kcal/mol

Reactant: CN(N)CC[SiH](C)C
Product: C[NH+](N)[CH-]C[SiH](C)C
Reaction energy: 61 ± 1 kcal/mol
Barrier: 83 ± 1 kcal/mol

Reactant: CN(N)CC[SiH](C)C
Product: C.C/[SiH]=C\CN(C)N
Reaction energy: 50 ± 1 kcal/mol
Barrier: 94 ± 1 kcal/mol